Computed activation energies (gas phase, no zero-point energy; relative to separate molecules; closed-shell steps only)

Reactions of C[C@@H]1OCCN2C[C@@]12S
  CC1OCCNCC1=S   activation energy 26.2 ± 0.6 kcal/mol
  [CH2-][N+]1=C(S)C(C)OCC1   activation energy 44.2 ± 0.6 kcal/mol
  CC1OCCN=C1CS   activation energy 62.3 ± 2.1 kcal/mol
  C=CC1(S)CN1CCO   activation energy 66.9 ± 0.7 kcal/mol
  C=CN1C[C@@]1(S)[C@H](C)O   activation energy 83.2 ± 0.6 kcal/mol
Reactions of C=C1COCC(N)(O)N1CC
  C=C1COCC(=O)N1CC.N   activation energy 36.3 ± 0.8 kcal/mol
  CC/N=C(\C)COCC(=N)O   activation energy 48.1 ± 0.8 kcal/mol
  C=C(C)N(CC)C(N)(O)C=O   activation energy 73.0 ± 0.8 kcal/mol
  C=C.C=C1COCC(N)(O)N1   activation energy 80.7 ± 0.8 kcal/mol
Reactions of C[C@@H]1CN(C)[C@@H]1O
  CNCC(C)C=O   activation energy 38.7 ± 0.5 kcal/mol
  CCCN(C)C=O   activation energy 81.2 ± 0.5 kcal/mol
Reactions of CC[C@@H]1OC(PS)=CC[C@@H]1C
  CC[C@@H]1OC(=[PH]=S)CC[C@@H]1C   activation energy 38.7 ± 0.8 kcal/mol
  CC[C@H](O)[C@@H](C)CC=C=PS   activation energy 56.9 ± 0.8 kcal/mol
  CC/C=C(/C)C/C=C(\O)PS   activation energy 75.7 ± 0.8 kcal/mol
  C=C[C@@H](C)C[C@@H](C)C(=O)PS   activation energy 105.1 ± 2.1 kcal/mol
  C[C@H]1C[C@H]2CC[C@@H]1O[C@H]2PS   activation energy 112.0 ± 0.8 kcal/mol
Reactions of C[C@@]1(C2=CC2)S[C@]1(Cl)Br
  CC(Br)(C(=S)Cl)C1=CC1   activation energy 30.6 ± 0.6 kcal/mol
  CC1=C=CCSC1(Cl)Br   activation energy 35.5 ± 0.6 kcal/mol
  CC(=C1C=C1)C(S)(Cl)Br   activation energy 42.5 ± 0.6 kcal/mol
  C/C(C(=S)Cl)=C1\CC1Br   activation energy 45.1 ± 0.6 kcal/mol
  C=C(C1=CC1)C(S)(Cl)Br   activation energy 51.7 ± 2.1 kcal/mol
Reactions of CC[C@@H]1[C@@H](C)[C@@]1(O)CN
  CCC(CC)C(=O)CN   activation energy 68.1 ± 0.7 kcal/mol
Reactions of C/C=C1/CC1Cl.C/N=C(\C)C=N
  C=N[C@@](C)(C=N)[C@@]1(CC)C[C@@H]1Cl   activation energy 31.2 ± 0.8 kcal/mol
Reactions of C/C(O)=C1/CO1.C=C(C)ONS
  CC(=O)C1(C(C)(C)ONS)CO1   activation energy 24.6 ± 0.9 kcal/mol
  CC(=O)[C@@]1(C[C@@H](C)ONS)CO1   activation energy 26.9 ± 0.8 kcal/mol
  C=C(C)ONSC(C)(O)[C-]1C[OH+]1   activation energy 42.5 ± 0.8 kcal/mol
Reactions of CCC(Br)(OC)PC
  Br.CC/C(OC)=P/C   activation energy 26.3 ± 0.6 kcal/mol
  Br.C/C=C(/OC)PC   activation energy 26.5 ± 0.6 kcal/mol
  CCC(OC)P(C)Br   activation energy 37.3 ± 0.6 kcal/mol
  COC(C)(CBr)PC   activation energy 59.7 ± 0.6 kcal/mol
  C/C=C(\Br)PC.CO   activation energy 73.4 ± 0.6 kcal/mol
Reactions of CCC(O)(F)C(Br)=C=C=O
  CCC(=O)C(Br)=C=C=O.F   activation energy 44.6 ± 0.7 kcal/mol
  C/C=C(\O)C(Br)=C=C=O.F   activation energy 54.1 ± 0.7 kcal/mol
  CCC(=O)F.O=CC#CBr   activation energy 54.9 ± 0.7 kcal/mol
  CCC1(F)OC(O)=C=C1Br   activation energy 68.3 ± 0.7 kcal/mol
  CC.O=C=C=C(Br)C(=O)F   activation energy 91.1 ± 0.7 kcal/mol
Reactions of CC(C)(Cl)/C(N)=C/CN
  CC(C)(Cl)C(=N)CCN   activation energy 54.6 ± 0.6 kcal/mol
  CC(C)(Cl)C(=N)/C=C\N.[H][H]   activation energy 62.6 ± 0.6 kcal/mol
  CC(C)(Cl)/C(N)=[C-]/C[NH3+]   activation energy 77.6 ± 0.6 kcal/mol
Reactions of CCC(SC)C(C)(C)PC
  C.CCC(SC)/C(C)=P/C   activation energy 85.1 ± 2.1 kcal/mol
  C=C.CPC(C)(C)CSC   activation energy 109.1 ± 0.7 kcal/mol